Easiest reactions found, calculated (gas phase, no zero-point energy; relative to separate molecules; products apart, ions in contact)

# C=COC.c1ccoc1

| product | barrier (kcal/mol) | reaction energy (kcal/mol) |
|---|---|---|
| CO[C@H]1C[C@@H]2C=C[C@H]1O2 | 30.5 ± 0.4 | -8.5 ± 0.4 |
| C=C(OC)C1C=CCO1 | 57.5 ± 0.4 | -5.8 ± 0.4 |
| C=COCC1C=CCO1 | 68.1 ± 0.4 | -4.9 ± 0.4 |
| CO[C@H](C)[C@H]1C=C=CO1 | 84.7 ± 0.4 | 46.9 ± 0.4 |
| COCCC1C=C=CO1 | 105.0 ± 0.4 | 47.1 ± 0.4 |

# CN.O=[N+]([O-])c1ccco1

| product | barrier (kcal/mol) | reaction energy (kcal/mol) |
|---|---|---|
| CNc1ccco1.O=NO | 36.2 ± 0.7 | -11.4 ± 0.7 |
| C=[NH2+].[O-]N(O)c1ccco1 | 42.4 ± 2.1 | 41.5 ± 2.1 |
| CN[N+]([O-])(O)c1ccco1 | 46.2 ± 0.7 | 23.4 ± 0.7 |
| CNC1([N+](=O)[O-])CC=CO1 | 54.3 ± 0.7 | -14.9 ± 0.7 |
| CNC1C=C([N+](=O)[O-])OC1 | 61.7 ± 0.7 | -0.7 ± 0.7 |

# BC.c1ccc(Cc2ccco2)cc1

| product | barrier (kcal/mol) | reaction energy (kcal/mol) |
|---|---|---|
| CBC1(Cc2ccco2)C=CCC=C1 | 40.3 ± 1.0 | 1.7 ± 1.0 |
| BC[C@H]1C=C[C@H](Cc2ccccc2)O1 | 41.8 ± 1.0 | -2.7 ± 1.0 |